Loss of propene: 12 computed examples (electronic energies, gas phase; products apart; closed-shell steps only; machine-learned potential)

barrier, reaction energy in kJ/mol
C=CCC(C)(S)[SiH2]CCl | C=CC.CC(=S)[SiH2]CCl | 152 ± 3 | 84 ± 3
C=CCC(O)(F)F | C=CC.O=C(F)F | 196 ± 2 | 59 ± 2
CCCC(C)(C#CF)NN | C=CC.CC(=C=CF)NN | 212 ± 3 | 12 ± 3
C=CCCCCN | C=CC.C=CCN | 248 ± 2 | 96 ± 2
C=CCC(CC)SC | C/C=C\SC.C=CC | 250 ± 2 | 89 ± 2
C=CCC(C)CN | C=CC.C=CCN | 252 ± 2 | 99 ± 2
CC(=O)C(C)CN | C=CC.CC(N)=O | 282 ± 2 | 28 ± 2
C=CCC(C)(S)[SiH2]CCl | C/C(S)=[SiH]/CCl.C=CC | 288 ± 3 | 170 ± 3
C=CC/C=C/CC | C#CCC.C=CC | 293 ± 1 | 144 ± 1
C=C(C)C(CN)CC(=O)OC | C=CC.COC(=O)/C=C/CN | 314 ± 9 | 102 ± 3
C=C(C)C(F)NC(C)C | C=C(C)C(N)F.C=CC | 328 ± 3 | 82 ± 3
CCCC(CN)CCO | C=CC.NCCCCO | 486 ± 3 | 93 ± 3